Computed reactions, easiest found (gas phase, no zero-point energy; from a machine-learned potential)

From CC#CC1=C(C)[C@H]2O[C@H]2[C@H]1C
1. CC#CC(=C/C)/C(C)=C\C=O; activation energy 38.9 ± 2.1 kcal/mol; ΔE = -4.5 ± 0.4 kcal/mol
2. CC#CC1=C(C)C(=O)CC1C; activation energy 60.9 ± 2.1 kcal/mol; ΔE = -33.3 ± 0.4 kcal/mol
3. CC#C[C@@]12C[C@@H]1[C@H]1O[C@H]1[C@H]2C; activation energy 72.8 ± 2.1 kcal/mol; ΔE = 10.6 ± 0.4 kcal/mol